Easiest reactions found, calculated (gas phase, electronic energies; relative to separate molecules; ±0.04 eV)

product, reaction energy, barrier (eV)

# CC(=O)O.FC(F)(F)OC1CN1
CC(O)(O)N1CC1OC(F)(F)F	0.00	1.76
CC(O)(O)C1(OC(F)(F)F)CN1	0.07	3.35